Computed reactions and their energies (gas phase, no zero-point energy; closed-shell steps only; ±0.7 kcal/mol)

Start: O=C1C[C@@H]2COS[C@@]1(Cl)S2

| product | reaction energy (kcal/mol) |
|---|---|
| O=C1CC=COSC1(S)Cl | 16.1 |
| O=C1CC[C@@H]2OS[C@@]1(Cl)S2 | 1.4 |
| OC1=C[C@@H]2COS[C@@]1(Cl)S2 | 13.9 |
| C=C(O)C1(Cl)SC=COS1 | 25.2 |